Calculated barriers (electronic energies, gas phase; relative to separate molecules; ±0.7 kcal/mol)

Start: CCNC=O.OC1(O)OO1

| product | barrier (kcal/mol) | kind |
|---|---|---|
| CC/[NH+]=C\O.O=C(O)O[O-] | 10.9 |  |